Calculated reactions, lowest barriers found (gas phase, no zero-point energy; products apart; closed-shell steps only)

Start: C=C1COC(C)C(C)=N1
* C=C1CO[C@]2(C)[C@@H](C)N12, energy change +78 ± 3 kJ/mol, barrier 248 ± 3 kJ/mol
* CC1=NC(C)=C(C)OC1, energy change -23 ± 3 kJ/mol, barrier 250 ± 3 kJ/mol
* C=C1COC(C)C(=C)N1, energy change +19 ± 3 kJ/mol, barrier 275 ± 3 kJ/mol
* C=C(C)/N=C(/C)C(C)=O, energy change -2 ± 3 kJ/mol, barrier 291 ± 3 kJ/mol

Start: C=CC1(O)CC2=C1CC2
* C=C/C(O)=C1/CCC1=C, energy change -192 ± 2 kJ/mol, barrier 76 ± 2 kJ/mol
* C=CC1(O)CC(=C)C1=C, energy change -163 ± 2 kJ/mol, barrier 122 ± 2 kJ/mol
* C=CC(=O)CC1=CCC1, energy change -204 ± 2 kJ/mol, barrier 137 ± 8 kJ/mol
* C[C@H]1[C@@]2(O)CC3=CC[C@]312, energy change +32 ± 2 kJ/mol, barrier 201 ± 2 kJ/mol
* C[C@H]1[C@@]2(O)C=C3CC[C@]312, energy change +86 ± 2 kJ/mol, barrier 283 ± 2 kJ/mol

Start: C[C@H]1COC(=O)[C@]1(N)S
* C[C@H]1COC(=O)[C@]1([NH3+])[S-], energy change +79 ± 3 kJ/mol, barrier 150 ± 3 kJ/mol
* CC1COC(=O)C1=N.S, energy change +73 ± 3 kJ/mol, barrier 197 ± 3 kJ/mol

Start: C/C(N)=C(/N)C1(C)CC1
* CC1=C(N)C(C)(N)CC1, energy change -99 ± 3 kJ/mol, barrier 243 ± 3 kJ/mol
* CC(=N)C(N)C1(C)CC1, energy change -1 ± 3 kJ/mol, barrier 280 ± 3 kJ/mol
* CC(N)C(=N)C1(C)CC1, energy change +6 ± 3 kJ/mol, barrier 283 ± 3 kJ/mol
* C=C([NH3+])[C-](N)C1(C)CC1, energy change +246 ± 3 kJ/mol, barrier 320 ± 3 kJ/mol

Start: CC1=N[C@H]2OC[C@@H]12
* CC1=CCOC=N1, energy change -147 ± 2 kJ/mol, barrier 117 ± 2 kJ/mol
* C=O.CC1=NC=C1, energy change +186 ± 2 kJ/mol, barrier 228 ± 2 kJ/mol
* C[C@@H]1N=C[C@H]1C=O, energy change -66 ± 2 kJ/mol, barrier 244 ± 2 kJ/mol
* C=C1N=CC1CO, energy change -19 ± 2 kJ/mol, barrier 253 ± 2 kJ/mol
* C1=COC1.CC#N, energy change +15 ± 2 kJ/mol, barrier 277 ± 2 kJ/mol
* C=C1N[C@H]2OC[C@@H]12, energy change +6 ± 2 kJ/mol, barrier 316 ± 2 kJ/mol

Start: COC(=S)N1CCN=C1F
* COC=S.FC1=NCC=N1, energy change +100 ± 3 kJ/mol, barrier 316 ± 3 kJ/mol
* CO[C@]1(S)N2CC=N[C@]21F, energy change +159 ± 3 kJ/mol, barrier 324 ± 3 kJ/mol
* C=O.FC1=NCCN1[C]S, energy change +265 ± 3 kJ/mol, barrier 335 ± 3 kJ/mol
* C/C=N\C(F)=N\C(=S)OC, energy change +55 ± 3 kJ/mol, barrier 336 ± 3 kJ/mol